Isomers by computed energy, kcal/mol (gas phase, electronic energies; best shapes found; ±0.7 kcal/mol)

CC/C=C(\C=S)C(=O)O  0.0
CC/C=C\C(=O)OC=S  8.4
CCC=C=C(O)OC=S  46.0

CCC(=S)C(C)(C#N)CC  0.0
C/C=C(\S)C(C)(C#N)CC  1.6
C/C=C1\SC(=N)C1(C)CC  5.5
C/C=C(\S)C1(C)[C]NCC1  38.2